Calculated reactions, lowest barriers found (gas phase, electronic energies; relative to separate molecules; products apart, ions in contact; closed-shell steps only; machine-learned potential)

# C=C=CCCN.NCC1=CCO1
  C=C(/C=C/CN)[C@H]1CO[C@@H]1CN   barrier 27 ± 1 kcal/mol, energy change -44 ± 1 kcal/mol
# C#CC(=C)C1CC1
  C#C/C(C)=C/C=C   barrier 61 ± 2 kcal/mol, energy change -12 ± 1 kcal/mol
  C#CC(=C)CC=C   barrier 63 ± 2 kcal/mol, energy change -6 ± 1 kcal/mol
# O/C=C\C1CC1
  CC/C=C/C=O   barrier 42 ± 1 kcal/mol, energy change -18 ± 1 kcal/mol
  C=CC/C=C\O   barrier 63 ± 2 kcal/mol, energy change -5 ± 1 kcal/mol
  C=C.C=CC=O   barrier 63 ± 1 kcal/mol, energy change 12 ± 1 kcal/mol
  O=CCC1CC1   barrier 68 ± 1 kcal/mol, energy change -6 ± 1 kcal/mol
  O=CC=C1CC1.[H][H]   barrier 71 ± 1 kcal/mol, energy change 36 ± 1 kcal/mol
  O=C=CC1CC1.[H][H]   barrier 93 ± 1 kcal/mol, energy change 29 ± 1 kcal/mol
# CS/C(=C\CC(C)=O)C1CC1
  C/C=C/C(=C/CC(C)=O)SC   barrier 62 ± 2 kcal/mol, energy change -10 ± 1 kcal/mol
  C=C/C=C(\CCC(C)=O)SC   barrier 64 ± 2 kcal/mol, energy change -10 ± 1 kcal/mol
# CC(C)(C)N(C#[NH+])CCC(=O)O
  C.CC(C)=[N+]1C(=N)C1CC(=O)O   barrier 112 ± 2 kcal/mol, energy change 36 ± 1 kcal/mol
  CC1(C)C(=O)CCN1C#[NH+].CO   barrier 133 ± 1 kcal/mol, energy change 30 ± 1 kcal/mol
# C=C(CC(=N)CCC)NO
  C=C.C=C(N)CC(=C)NO   barrier 60 ± 1 kcal/mol, energy change 29 ± 1 kcal/mol
  CCCC(=N)C/C(C)=N\O   barrier 62 ± 1 kcal/mol, energy change -13 ± 1 kcal/mol
  CCCC1C/C(=N/O)CN1   barrier 66 ± 2 kcal/mol, energy change -14 ± 1 kcal/mol
  C=C(/C=C(/N)CCC)NO   barrier 93 ± 1 kcal/mol, energy change 4 ± 1 kcal/mol
  C=C=NO.CCCC(C)=N   barrier 101 ± 1 kcal/mol, energy change 31 ± 1 kcal/mol
  CCCC1=NCC(NO)C1   barrier 102 ± 1 kcal/mol, energy change -10 ± 1 kcal/mol